[1,3] shift of a group: 6 computed examples (electronic energies, gas phase; closed-shell steps only; machine-learned potential)

(reaction energy; kcal/mol)
CS(=O)C[CH+]c1ccc(Cl)cc1>>CC(C[S+]=O)c1ccc(Cl)cc1  18.4 ± 2.2
C=C1CCN1CO>>OCN=C1CCC1  -4.0 ± 0.5
CPC(O)/C=C\N>>CPC(N)/C=C/O  3.9 ± 0.5
C=C(F)[C@@H]1O[C@H]1OC>>COC1C=C(F)CO1  -19.1 ± 0.6
CC(=O)[S+](C)C(=O)CC(F)(F)F>>C/[S+]=C(\C)OC(=O)CC(F)(F)F  -10.1 ± 0.8
S=CN=C=C1CC1>>N#CC1(C=S)CC1  -39.7 ± 0.5